Partners for c1coc(C2CC2)c1: lowest calculated barriers found (gas phase, electronic energies; reactants and products apart; machine-learned potential)

| partner | products | barrier (kcal/mol) | reaction energy (kcal/mol) |
|---|---|---|---|
| performic acid | O=C/C=C\C(=O)C1CC1.O=CO | 17.3 ± 0.6 | -55.8 ± 0.5 |
| hydrazoic acid | C1=C(C2CC2)O[C@H]2NN=N[C@@H]12 | 27.2 ± 0.8 | -13.4 ± 0.8 |
| vinyl alcohol | O[C@H]1C[C@H]2C=C[C@]1(C1CC1)O2 | 28.4 ± 0.5 | -9.9 ± 0.4 |
| hydrogen cyanide | C1=C[C@]2(C3CC3)N=C[C@H]1O2 | 30.9 ± 0.7 | 13.4 ± 0.7 |
| imidazole | C1=C[C@]2(C3CC3)O[C@H]1[C@H]1N=CN[C@H]12 | 33.2 ± 0.9 | 4.1 ± 0.9 |
| methanethiol | CS[C@H]1C=C[C@H](C2CC2)O1 | 39.2 ± 0.7 | -3.1 ± 0.7 |